Computed barriers and reaction energies (gas phase, no zero-point energy; relative to separate molecules; products apart, ions in contact)

C(=C\[N+](=[O:1])[O-:2])/C1CCC1.C[SH:3] → C[S:3][O:1]N(/C=C/C1CCC1)[OH:2] (addition): broken S3–H4; formed O1–S3, O2–H4; Ea = 32.7 ± 2.1 kcal/mol; ΔE = 11.9 ± 0.8 kcal/mol

C[SH:3].O=[N+:1](/C=C/C1CCC1)[O-:2] → C[SH:3]=[O:2].O=[N:1]/C=C/C1CCC1 (substitution at oxygen): broken N1–O2; formed O2–S3; Ea = 51.8 ± 0.8 kcal/mol; ΔE = 14.2 ± 0.8 kcal/mol

CO/C=C\[N+:1](=O)[O-:2].C[SH:3] → CO/C=C\[N:1]=O.C[SH:3]=[O:2] (substitution at oxygen): broken N1–O2; formed O2–S3; Ea = 53.1 ± 0.7 kcal/mol; ΔE = 12.4 ± 0.6 kcal/mol

CO/C=C\[N+](=O)[O-:1].[CH3:2][SH:3] → CO/C=C\[N+](=O)[O:1][CH3:2].[SH-:3] (substitution at carbon): broken C2–S3; formed O1–C2; Ea = 62.8 ± 2.1 kcal/mol; ΔE = 52.6 ± 2.1 kcal/mol

CS(=O)/C=C/[N+](=[O:1])[O-:2].C[SH:3] → CS(=O)/C=C/N([O:1][S:3]C)[OH:2] (addition): broken S3–H4; formed O1–S3, O2–H4; Ea = 31.5 ± 2.1 kcal/mol; ΔE = 8.0 ± 0.7 kcal/mol

CS(=O)/C=C/[N+](=O)[O-:1].S[CH3:2] → CS(=O)/C=C/N([O-])[OH:1].[SH+]=[CH2:2] (hydrogen transfer between molecules): broken C2–H3; formed O1–H3; Ea = 48.5 ± 2.1 kcal/mol; ΔE = 44.8 ± 2.1 kcal/mol

CS(/C=[CH:1]/[N+](=O)[O-])=[O:2].S[CH3:3] → C[S+]([CH-][CH:1]([N+](=O)[O-])[CH2:3]S)[OH:2] (addition): broken C3–H4; formed C1–C3, O2–H4; Ea = 60.5 ± 0.7 kcal/mol; ΔE = -5.7 ± 0.7 kcal/mol

CS(=O)/[CH:1]=C/[N+](=O)[O-:2].[CH3:3][SH:4] → CS(=O)[CH:1](/C=[N+](/[O-])[O:2][CH3:3])[SH:4] (two become one): broken C3–S4; formed C1–S4, O2–C3; Ea = 76.7 ± 2.1 kcal/mol; ΔE = -3.7 ± 0.7 kcal/mol